Calculated reaction energies (gas phase, electronic energies; products apart; ±0.5 kcal/mol)

CNP(C)[C:1](C[OH:3])=[O:2] → CNP(C)[C:1]1([OH:2])C[O:3]1 (rearrangement): broken O3–H4; formed C1–O3, O2–H4; ΔE 19.4 kcal/mol

C[P:3](C(CO)=[O:4])[NH:2][CH3:1] → C/[P:3]=C(/CO)[OH:4].[CH2:1]=[NH:2] (fragmentation): broken C1–H5, N2–P3; formed O4–H5; ΔE 38.6 kcal/mol

C[P:3](C(CO)=[O:4])[NH:2][CH3:1] → C/[P:3]=C(\CO)[OH:4].[CH2:1]=[NH:2] (fragmentation): broken C1–H5, N2–P3; formed O4–H5; ΔE 41.8 kcal/mol

CNP(C)C(=[O:1])[CH2:2]O → CNP(C)/C([OH:1])=[CH:2]\O ([1,3] hydrogen shift): broken C2–H3; formed O1–H3; ΔE 10.5 kcal/mol

C[NH:1][P:2](C(=O)CO)[CH3:3] → C/[N:1]=[P:2]\C(=O)CO.[CH4:3] (loss of methane): broken N1–H4, P2–C3; formed C3–H4; ΔE 33.5 kcal/mol

CNP(C)[C:1](=O)[CH2:2][OH:3] → CNP(C)[CH:1]=O.[CH2:2]=[O:3] (loss of formaldehyde): broken C1–C2, O3–H4; formed C1–H4; ΔE 27.4 kcal/mol

CN(C)/[CH:1]=C/C=[CH2:2] → CN(C)[CH:1]1C=C[CH2:2]1 (ring closure (ring of 4)): formed C1–C2; ΔE 16.8 kcal/mol

CN(/[CH:2]=C/C=[CH2:1])[CH3:3] → CN1[CH:2](/C=C\[CH3:1])[CH2:3]1 (rearrangement): broken C3–H4; formed C1–H4, C2–C3; ΔE 11.9 kcal/mol

CN(/[CH:1]=C/C=[CH2:3])[CH3:2] → CN1[CH:1](/C=C/[CH3:3])[CH2:2]1 (rearrangement): broken C2–H4; formed C1–C2, C3–H4; ΔE 10.7 kcal/mol

CN(C)/C=[CH:3]/[CH:2]=[CH2:1] → CN(C)C=[CH2:3].[CH:1]#[CH:2] (loss of acetylene): broken C1–H4, C2–C3; formed C3–H4; ΔE 43.7 kcal/mol

C[O:1][C@@:2]1([PH2:3])C[C@H]1O → C[OH:1].OC1C[C:2]1=[PH:3] (loss of methanol): broken O1–C2, P3–H4; formed O1–H4; ΔE 23.8 kcal/mol

CO[C@@]1(P)[CH2:1][C@H:2]1[OH:3] → COC1(P)[CH:1]=[CH:2]1.[OH2:3] (loss of water): broken C1–H4, C2–O3; formed O3–H4; ΔE 34.8 kcal/mol

CC#CC(C=[CH2:2])=[CH2:1] → CC#CC1=C[CH2:2][CH2:1]1 (ring closure (ring of 4)): formed C1–C2; ΔE 8.8 kcal/mol

C=C([CH:1]=[CH2:2])[C:3]#C[CH3:4] → C=C1[CH:1]([CH3:2])[C:3]1=C=[CH2:4] (rearrangement): broken C4–H5; formed C1–C3, C2–H5; ΔE 30.5 kcal/mol

C=CC(C#C[CH3:2])=[CH2:1] → C=CC(=C=C=[CH2:2])[CH3:1] ([1,5] hydrogen shift): broken C2–H3; formed C1–H3; ΔE 9.2 kcal/mol

C=[C:1](C#[C:4]C)[CH:2]=[CH2:3] → C=[C:1]=C=[CH:4]C.[CH:2]#[CH:3] (loss of acetylene): broken C1–C2, C3–H5; formed C4–H5; ΔE 54.1 kcal/mol